Calculated barriers (gas phase, no zero-point energy; relative to separate molecules; closed-shell steps only)

From C=NC(Cl)(CF)C(=C)C
→ C=N/C(=C/F)C(=C)C.Cl: barrier 200 ± 3 kJ/mol
→ CC1(Cl)CCN=C1CF: barrier 233 ± 3 kJ/mol
→ C=C1CCNC1(Cl)CF: barrier 284 ± 9 kJ/mol
→ C#CC.C/N=C(\Cl)CF: barrier 288 ± 3 kJ/mol
→ C#CC.C/N=C(/Cl)CF: barrier 302 ± 3 kJ/mol

From CC(=S)OCN.CC/C=N\NN
→ CC/C=N\NNC(C)=S.NCO: barrier 209 ± 4 kJ/mol
→ C.CC/C=N\N(N)C(=S)OCN: barrier 347 ± 4 kJ/mol

From CC/C(N)=C/C=C(C)C
→ CCC(=N)/C=C\C(C)C: barrier 147 ± 3 kJ/mol
→ C=C(C)/C=C\C(N)CC: barrier 207 ± 3 kJ/mol
→ C/C=C(\[NH3+])[CH-]C=C(C)C: barrier 331 ± 3 kJ/mol

From C=C1C(=S)C1NC
→ C=C=C([S-])/C=[NH+]/C: barrier 33 ± 2 kJ/mol

From CCC#CC#CCl
→ CC=C=C=C=CCl: barrier 323 ± 2 kJ/mol
→ ClC=C=C=C1CC1: barrier 350 ± 2 kJ/mol
→ ClC#CC=C1CC1: barrier 370 ± 9 kJ/mol
→ C#CC#CCl.C=C: barrier 464 ± 2 kJ/mol

From C[C@@H](O)/C=C(\O)[C@](C)(Cl)C[SiH3]
→ C.CC(Cl)(C[SiH3])C(=O)/C=C/O: barrier 258 ± 3 kJ/mol
→ C[C@@H](O)CC(=O)[C@](C)(Cl)C[SiH3]: barrier 274 ± 3 kJ/mol
→ C=C/C=C(\O)C(C)(Cl)C[SiH3].O: barrier 291 ± 3 kJ/mol

From O=C1NCON1
→ OC1=NCON1: barrier 237 ± 2 kJ/mol
→ OC1=NOCN1: barrier 243 ± 2 kJ/mol
→ C=[NH+]C(=O)N[O-]: barrier 249 ± 9 kJ/mol
→ NOCN=C=O: barrier 334 ± 2 kJ/mol
→ NCON=C=O: barrier 342 ± 2 kJ/mol

From C[C@@H]1CO[C@H](S)C1=N
→ CC(CO)C(=N)C=S: barrier 161 ± 2 kJ/mol
→ CC(C#N)COCS: barrier 395 ± 2 kJ/mol

From COC1(C)NCC=NC1=S
→ CO[C@@]1(C)N2CC=N[C@]21S: barrier 205 ± 3 kJ/mol
→ CC1=NCC=NC1=S.CO: barrier 218 ± 3 kJ/mol
→ C.COC1=NCC=NC1=S: barrier 420 ± 3 kJ/mol

From CCN1CCC(S)=C1C
→ CCN1CC[C@@H]2S[C@@]21C: barrier 156 ± 3 kJ/mol
→ C=C.CC1=NCCC1S: barrier 241 ± 3 kJ/mol
→ C=C.CC1=C(S)CCN1: barrier 309 ± 3 kJ/mol

From CCC(=O)N(C)CC
→ C/C=C(/O)N(C)CC: barrier 275 ± 2 kJ/mol
→ C/C=C(\O)N(C)CC: barrier 282 ± 2 kJ/mol
→ C=C.CC/C(O)=N/C: barrier 291 ± 2 kJ/mol
→ CCO/C(CC)=N/C: barrier 297 ± 2 kJ/mol
→ CC/N=C(\CC)OC: barrier 304 ± 2 kJ/mol
→ C=C.CCC(=O)NC: barrier 348 ± 2 kJ/mol

From C[C@@](N)(Cl)[C@H](F)CO
→ CC(=N)C(F)CO.Cl: barrier 110 ± 2 kJ/mol
→ C=O.CC(N)(Cl)CF: barrier 424 ± 2 kJ/mol
→ CC(=N)Cl.OCCF: barrier 467 ± 2 kJ/mol